O=C1C=CC(=O)C([N+](=O)[O-])=C1 with 5 partners: lowest computed barriers found (gas phase, no zero-point energy; reactants and products apart; machine-learned potential)

barrier and reaction energy in kJ/mol
dimethylborane → CB(C)O/[N+]([O-])=C1\CC(=O)C=CC1=O   32 ± 4   -225 ± 4
ammonia → NC1=CC(=O)C=CC1=O.O=NO   78 ± 4   -82 ± 4
trimethylphosphine → CP(C)(C)=O.O=NC1=CC(=O)C=CC1=O   94 ± 10   -184 ± 9
hydrogen bromide → O=C1C=CC(=O)C(N(O)OBr)=C1   109 ± 9   68 ± 4
hydrogen cyanide → O=C1C=CC(=O)C2N=CO[N+]([O-])=C12   122 ± 4   -28 ± 4